Isomers by computed energy, kcal/mol (gas phase, no zero-point energy; best shapes found; from a machine-learned potential, ±0.6 kcal/mol)

C/C(S)=C(\C)C(C)C  0.0
CC(C)C(C)(C)C=S  1.5
C=C(C(C)C)C(C)S  2.4
C/C(=C/CS)C(C)C  2.4
CC(C)C(C)CC=S  2.6
C=C(CCS)C(C)C  3.3
CC(C)[C@@]1(C)C[C@H]1S  7.9